Reactions found by calculation (gas phase, electronic energies; products apart; closed-shell steps only; from a machine-learned potential)

CC/[CH:1]=C(\[OH:2])[C:3](F)=[O:4] → CC[C@@H:1]1C(=[O:2])[C@:3]1(F)[OH:4] (rearrangement): broken O2–H5; formed C1–C3, O4–H5; activation energy 241 ± 2 kJ/mol, ΔE = 194 ± 2 kJ/mol

CC/C=C(\[OH:1])[C:2](F)=[O:3] → CC/C=C1\[O:1][C:2]1(F)[OH:3] (rearrangement): broken O1–H4; formed O1–C2, O3–H4; activation energy 254 ± 2 kJ/mol, ΔE = 180 ± 2 kJ/mol

O=C(F)/C(=C/[CH2:2][CH3:1])[OH:3] → O=C(F)C(C=[CH2:2])=[O:3].[CH4:1] (loss of methane): broken C1–C2, O3–H4; formed C1–H4; activation energy 302 ± 2 kJ/mol, ΔE = 90 ± 2 kJ/mol

CC/[CH:1]=C(/C(=O)F)[OH:2] → CC[CH2:1]C(C(=O)F)=[O:2] ([1,3] hydrogen shift): broken O2–H3; formed C1–H3; activation energy 314 ± 2 kJ/mol, ΔE = 0 ± 2 kJ/mol

O/C(C(F)=[O:3])=[CH:2]\C[CH3:1] → O/C(=C(\F)[OH:3])[CH:2]1C[CH2:1]1 (rearrangement): broken C1–H4; formed C1–C2, O3–H4; activation energy 321 ± 2 kJ/mol, ΔE = 161 ± 2 kJ/mol

---

C/C(O)=C1\C[C@H:1]([CH2:2][F:3])[C@@H](C)N1 → C/C(O)=C1\C[C:1](=[CH2:2])C(C)N1.[FH:3] (loss of hydrogen fluoride): broken C1–H4, C2–F3; formed F3–H4; activation energy 269 ± 3 kJ/mol, ΔE = 53 ± 3 kJ/mol

C/C([OH:1])=[C:2]1\C[C@H](CF)[C@@H](C)[NH:3]1 → CC(=[O:1])[C@@H:2]1C[C@H](CF)[C@@H](C)[NH:3]1 (rearrangement): broken O1–H4, N3–H5; formed C2–H5, N3–H4; activation energy 272 ± 3 kJ/mol, ΔE = -29 ± 3 kJ/mol

C/[C:1](O)=C1\C[C@H](CF)[C@@H:2]([CH3:3])[NH:4]1 → C[C@@H:1](O)C(C[C@H](CF)[CH:2]=[CH2:3])=[NH:4] (rearrangement): broken C2–N4, C3–H5; formed C1–H5; activation energy 291 ± 3 kJ/mol, ΔE = 66 ± 3 kJ/mol

C/[C:1](O)=C1\C[C@H:2](CF)[C@@H:3](C)[NH:4]1 → C[CH:1](O)C(C/[C:2](CF)=[CH:3]/C)=[NH:4] (rearrangement): broken C2–H5, C3–N4; formed C1–H5; activation energy 317 ± 9 kJ/mol, ΔE = 51 ± 3 kJ/mol